Computed reactions and barriers (gas phase, electronic energies; reactants and products apart; closed-shell steps only; ±0.6 kcal/mol)

[O-]/C(Cl)=C\[CH:1]1C[O:2]1>>O=C(Cl)/C=[CH:1]/C[O-:2]
broken C1–O2
barrier 11.2 kcal/mol, ΔE 4.2 kcal/mol

---

O[C:3](C[CH:2](C=[CH2:1])OC/C=C/c1ccco1)=[O:4]>>O[C:3]1([OH:4])C[C:2](OC/C=C/c2ccco2)=C[CH2:1]1
broken C2–H5; formed C1–C3, O4–H5
barrier 79.9 kcal/mol, ΔE 2.8 kcal/mol

---

C[C@H]1P[C@H:3]([OH:4])[O:2]C1=[CH2:1]>>CC(P[CH:3]=[O:4])C([CH3:1])=[O:2]
broken O2–C3, O4–H5; formed C1–H5
barrier 38.9 kcal/mol, ΔE -5.9 kcal/mol

C=C1[C@@H](C)P[C@H:2]([OH:3])[O:1]1>>C=C(C(C)P[CH:2]=[O:3])[OH:1]
broken O1–C2, O3–H4; formed O1–H4
barrier 45.4 kcal/mol, ΔE 5.7 kcal/mol

C[C@@H]1C(=[CH2:1])[O:2][C@@H:3](O)[PH:4]1>>CC(C([CH3:1])=[O:2])/[P:4]=[CH:3]/O
broken O2–C3, P4–H5; formed C1–H5
barrier 56.0 kcal/mol, ΔE -1.7 kcal/mol

---

C[C:2](C)(N=[CH2:1])[CH2:3]C#[C:4]N>>C[C:2](C)=N[CH2:1][C:4](N)=C=[CH2:3]
broken C2–C3; formed C1–C4
barrier 31.2 kcal/mol, ΔE -8.0 kcal/mol

CC(C)([N:2]=[CH2:1])[CH2:3]C#[C:4]N>>CC1(C)[NH:2][CH2:1][C:4](N)=C=[CH:3]1
broken C3–H5; formed C1–C4, N2–H5
barrier 56.6 kcal/mol, ΔE -0.5 kcal/mol

C=NC(C)(C)C[C:1]#C[NH2:2]>>C=NC(C)(C)C[CH:1]=C=[NH:2]
broken N2–H3; formed C1–H3
barrier 74.0 kcal/mol, ΔE -11.2 kcal/mol

---

C1SC1C[C:4]#[CH:3].CCC(=[NH:1])[CH2:2]Br>>CC/C([NH:1][C:4](CC1CS1)=[CH2:3])=[CH:2]/Br
broken C2–H5; formed N1–C4, H5–C3
barrier 38.1 kcal/mol, ΔE -33.8 kcal/mol

---

CCC[NH:1][CH:2](O)[OH:3]>>CCC[NH2:1].O[CH:2]=[O:3]
broken N1–C2, O3–H4; formed N1–H4
barrier 35.4 kcal/mol, ΔE 2.4 kcal/mol

CCCN[CH:1]([OH:2])[OH:3]>>CCCN[CH:1]=[O:3].[OH2:2]
broken C1–O2, O3–H4; formed O2–H4
barrier 37.1 kcal/mol, ΔE -4.5 kcal/mol

CCC[NH:1][CH:2](O)[OH:3]>>CCC/[N:1]=[CH:2]\O.[OH2:3]
broken N1–H4, C2–O3; formed O3–H4
barrier 50.0 kcal/mol, ΔE 10.6 kcal/mol

CCC[NH:1][CH:2](O)[OH:3]>>CCC/[N:1]=[CH:2]/O.[OH2:3]
broken N1–H4, C2–O3; formed O3–H4
barrier 54.3 kcal/mol, ΔE 7.1 kcal/mol

CC[CH2:1][NH:2]C(O)O>>CC/[CH:1]=[N:2]/C(O)O.[H:3][H:4]
broken C1–H3, N2–H4; formed H3–H4
barrier 100.8 kcal/mol, ΔE 29.5 kcal/mol